Substituent effects on [R]C=C with hydroxyborane (addition), calculated (electronic energies, gas phase; relative to separate molecules; closed-shell steps only; lowest routes found; ±0.5 kcal/mol)

R = trimethylsilyl: BO.C=C[Si](C)(C)C → BOCC[Si](C)(C)C

barrier, kcal/mol
BO.C=C[Si](C)(C)C → BOCC[Si](C)(C)C: 51
BO.C=C → BOCC: 53
BO.C=CCCl → BOCCCCl: 55
BO.C=CC(F)F → BOCCC(F)F: 55
BO.C=CCC=C → BOCCCC=C: 56
BO.C=CC → BOCCC: 56
BO.C=CF → BOCCF: 62